Easiest reactions found, calculated (gas phase, electronic energies; relative to the pair in contact; products in contact; closed-shell steps only)

Reactant: COP(=O)(OC)OCN(C)C.[Br-]
Product: CBr.C[N-]COP(=O)(OC)OC
Barrier: 294 ± 4 kJ/mol
Reaction energy: 287 ± 4 kJ/mol

Reactant: COP(=O)(OC)OCN(C)C.[Br-]
Product: Br.C=NC.[CH2-]OP(=O)(OC)OC
Barrier: 491 ± 4 kJ/mol
Reaction energy: 400 ± 4 kJ/mol

Reactant: C=[N+]([O-])[O-].NC/C=C\O
Product: C[N+](=O)[O-].NC/C=C\[O-]
Barrier: 11 ± 3 kJ/mol
Reaction energy: -34 ± 3 kJ/mol

Reactant: C=[N+]([O-])[O-].NC/C=C\O
Product: CN([O-])O.N/C=C/C=O
Barrier: 127 ± 3 kJ/mol
Reaction energy: 105 ± 9 kJ/mol